Isomers, calculated energies in eV (electronic energies, gas phase; best shapes found; ±0.04 eV)

CC(=O)N[C@@H]1CC[C@H](C(N)=O)C1=O < CC(=O)N[C@@H]1CC[C@H](C(=N)O)C1=O < CC(=O)NC1CC/C(=C(/[NH3+])[O-])C1=O < CCC(C(N)=O)C(=O)/C=N/C(C)=O
0.00, 0.70, 0.86, 1.20